Calculated reactions, lowest barriers found (gas phase, electronic energies; relative to separate molecules; products in contact)

From CC(Cl)(Br)SCN
  C=[NH2+].CC(=S)Cl.[Br-]   Ea = 25.6 ± 0.5 kcal/mol; ΔE = +19.5 ± 0.5 kcal/mol

---

From CN1N[C@](O)(N=O)N(C)[C@@H]1Br
  CN1[C@H](Br)[N+](C)=N[C@]1(O)N[O-]   Ea = 29.5 ± 0.8 kcal/mol; ΔE = +7.7 ± 2.2 kcal/mol

---

From C=P.CN(C)c1ccccn1
  CN(C)C1=N[C@H]2C=C[C@@H]1PC2   Ea = 13.2 ± 0.8 kcal/mol; ΔE = -16.5 ± 0.8 kcal/mol
  CN(C)C1=CC2C=CN1CP2   Ea = 30.6 ± 0.8 kcal/mol; ΔE = +7.3 ± 0.8 kcal/mol
  C=PC1C=CCN=C1N(C)C   Ea = 40.1 ± 0.8 kcal/mol; ΔE = +3.1 ± 0.8 kcal/mol
  C=P[C@H]1C=C[C@H](N(C)C)N=C1   Ea = 40.2 ± 1.0 kcal/mol; ΔE = +12.4 ± 0.8 kcal/mol
  CN(C)C1=NCC=CC1C=P   Ea = 43.4 ± 0.9 kcal/mol; ΔE = +6.1 ± 0.8 kcal/mol

---

From CCC1=NC=C(O)NC1
  CCC1CN=C(O)C=N1   Ea = 45.1 ± 0.6 kcal/mol; ΔE = -6.6 ± 0.6 kcal/mol
  CCC1=NCC(=O)NC1   Ea = 47.0 ± 0.6 kcal/mol; ΔE = -20.4 ± 0.6 kcal/mol
  CCC1=CNC(O)C=N1   Ea = 49.3 ± 0.6 kcal/mol; ΔE = -0.9 ± 0.6 kcal/mol
  C=C(CC)/N=C\C(=N)O   Ea = 50.6 ± 0.6 kcal/mol; ΔE = +8.3 ± 0.6 kcal/mol
  CCC1=NC=C([OH2+])[N-]C1   Ea = 67.5 ± 0.6 kcal/mol; ΔE = +63.0 ± 0.6 kcal/mol
  CC[C@]12CN1[C@@H](O)C=N2   Ea = 70.7 ± 0.7 kcal/mol; ΔE = +17.9 ± 0.6 kcal/mol
  OC1C=NC2(CC2)CN1   Ea = 74.6 ± 0.6 kcal/mol; ΔE = +16.2 ± 0.6 kcal/mol
  CCC1CNC(=O)C=N1   Ea = 75.0 ± 0.7 kcal/mol; ΔE = -16.9 ± 0.6 kcal/mol